Addition, calculated (electronic energies, gas phase; relative to separate molecules; closed-shell steps only; from a machine-learned potential)

barrier, reaction energy in kJ/mol
- C=[O+][O-].NC(=O)CBr → N=C(CBr)OC[OH+][O-]: 58 ± 2, 29 ± 2
- Nc1cocn1.OC1O/C1=C\Cl → N=C1N=CO[C@@H]1[C@@H](Cl)[C@@H]1O[C@H]1O: 142 ± 4, -131 ± 4
- C=CCBr.C=COC → COC(C)C/C=C\Br: 160 ± 2, -94 ± 2
- C=C(C)CBr.C=CO → C/C(=C\Br)CC(C)O: 165 ± 2, -94 ± 2
- C=CCBr.c1ccoc1 → Br/C=C/CC1C=COC1: 195 ± 3, -19 ± 3
- C=P.OB(O)CBr → OB(CBr)OCP: 210 ± 2, -42 ± 2
- BrCc1ccco1.C=CO → C=C(O)[C@@H]1C=C[C@@H](CBr)O1: 226 ± 3, -33 ± 3
- C#CCBr.CN=[N+]=[N-] → CN[N+](=[N-])C=C=CBr: 230 ± 2, 80 ± 2
- C=CC(=C)C.OCBr → C/C=C(/C)CC(O)Br: 235 ± 9, -107 ± 2
- C=[N+]=[N-].CBr → N=NCCBr: 239 ± 2, -66 ± 2
- BrCc1ccco1.c1ccoc1 → BrCc1cc(C2C=CCO2)co1: 241 ± 4, -15 ± 4
- C=CO.CC(=O)OCBr → C=C(OCBr)OCCO: 253 ± 3, 75 ± 3
- BO.N#Cc1ccc(CBr)cc1 → N=C=C1C=CC(CBr)=CC1BO: 275 ± 4, 98 ± 4
- C=CC(=C)C.CS(=O)(=O)CBr → C=C(C)CCOS(=C)(=O)CBr: 281 ± 4, 143 ± 3
- C=CN(C)C.Fc1ccc(CBr)cc1 → C=C(C1C=C(CBr)CC=C1F)N(C)C: 289 ± 4, 36 ± 4